Isomers, calculated energies in kcal/mol (gas phase, electronic energies; best shapes found; ±0.5 kcal/mol)

| isomer | energy |
|---|---|
| CC1=C(N)CC1=O | 0 |
| CC(=O)C(C)=C=N | 5 |
| C=C(N)C(C)=C=O | 8 |
| CC1C(=N)CC1=O | 9 |
| CC1=C(O)CC1=N | 14 |
| CC1=C(N)C=C1O | 54 |
| C=C1[C@]2(N)C[C@]12O | 55 |

| isomer | energy |
|---|---|
| S=C1CCCC1 | 0 |
| CCCC=C=S | 21 |
| CCC=C=CS | 32 |
| CCCC1=CS1 | 46 |

| isomer | energy |
|---|---|
| B/C(C)=C(\CC)NC | 0 |
| BC(C)/C(CC)=N/C | 11 |
| CC1[BH2-][NH+](C)C12CC2 | 12 |

| isomer | energy |
|---|---|
| O=C1COCCC1(F)CBr | 0 |
| OC1=COCCC1(F)CBr | 5 |
| C=C[C@@](F)(CBr)[C@@H](O)C=O | 10 |
| O=C[C@@]1(O)CC[C@@]1(F)CBr | 10 |
| C=C[C@@](F)(CBr)[C@H](O)C=O | 13 |
| C=COC/C(O)=C(\F)CBr | 29 |
| O=C=COCCC(F)CBr | 31 |